[1,2] shift of a group, calculated barrier and reaction energy (electronic energies, gas phase; from a machine-learned potential)

(barrier, reaction energy; eV)
CO[C@H]1C2=NN[C@@H]1O2 | CO[C@@H]1[C@@H]2NN1[C]O2 | 0.15 ± 0.09 | -0.62 ± 0.09
CBC1(F)N/C1=N/N | C[BH-]1C(F)=[NH+]/C1=N/N | 0.56 ± 0.02 | -0.85 ± 0.02
CCNC(=O)C(C)(S)Cl | CCN/C([O-])=C(/C)[SH+]Cl | 1.61 ± 0.03 | 1.21 ± 0.03
C=C1CC2=C1CN2 | C=C1CC12[C]NC2 | 1.53 ± 0.02 | 0.23 ± 0.02
O=C1OC2ONB12 | [O+]#C[B-]12NOC1O2 | 0.23 ± 0.02 | -0.40 ± 0.03
O=C(Br)C#CO | O=C=C(Br)[C]O | 1.23 ± 0.02 | 0.72 ± 0.02